Isomers, calculated energies in eV (electronic energies, gas phase; best shapes found; ±0.02 eV)

O/N=C(Cl)\N=C/C=C=S  0.00
O=NC1(Cl)N=CCC1=S  0.05
O=NC1=NC(Cl)CC1=S  0.09

---

Fc1ccc[nH]1  0.00
FC1=CCC=N1  0.48
C=C1C=NC1F  1.70
C=C1C=C(F)N1  1.92
FC1=N[C@H]2C[C@@H]12  2.19
C=C[CH-][N+]#CF  2.64
F[C@@]12C[C@@H]1C=N2  2.67

---

CC(F)C(=O)/C(=C\O)C(F)=S  0.00
CC(F)/C(=C\C=O)OC(F)=S  0.64
C[C@H](F)C#C[C@@H](O)SC(=O)F  0.83
CC(F)C(=C=CO)OC(F)=S  1.59

---

COC(CF)/C(=N\N)C(C)C  0.00
CO[C@H](CF)[C@H](N=N)C(C)C  0.41
CO[C@H](CF)[C@@H](N=N)C(C)C  0.42
[CH2-][OH+]C(CF)/C(=N\N)C(C)C  3.45

---

CC1(Br)C=NCC1  0.00
CC1CCN=C1Br  0.00
C=NC(Br)=C(C)C  0.75
C/C=N\C(Br)=C\C  0.88
C=NC(Br)C(=C)C  0.91
C=CC(C)(Br)N=C  0.92

---

C=CC(=C)C(C)(Cl)CC  0.00
CCC(C)(Cl)C1=CCC1  0.20
C[C@]1(Cl)CC[C@@H]2CC[C@H]21  0.25